Computed activation energies (gas phase, electronic energies; relative to separate molecules; closed-shell steps only)

reaction, barrier (kJ/mol)
C=CC(C)(Br)C=N>>C=CC(C=N)CBr,275 ± 2
C=CC(C)(Br)C=N>>CC1(Br)C=NCC1,359 ± 2
ClCC1=CS1.N=CC(=S)Cl>>ClC[C@@]12NC=C(Cl)S[C@@H]1S2,1 ± 3
ClCC1=CS1.N=CC(=S)Cl>>N=C/C(Cl)=[S+]\C(=C\[S-])CCl,55 ± 3
ClCC1=CS1.N=CC(=S)Cl>>S=C(Cl)/C=[NH+]\C(=C/[S-])CCl,100 ± 9
C=C(F)C=O.NC(F)Cl>>O/C=C(/F)CNC(F)Cl,127 ± 3
C=C(F)C=O.NC(F)Cl>>C=C(F)[C@@H](O)N[C@H](F)Cl,139 ± 3
C=C(F)C=O.NC(F)Cl>>O/C=C(\F)CNC(F)Cl,232 ± 3
C=C(F)C=O.NC(F)Cl>>NC(F)(Cl)C/C(F)=C\O,242 ± 3
C=C(F)C=O.NC(F)Cl>>C[C@@](F)(C=O)N[C@H](F)Cl,262 ± 3